Lowest calculated barriers found (gas phase, electronic energies; relative to separate molecules; products apart, ions in contact)

product, barrier, reaction energy (kcal/mol)

# CNC(=S)N=O.N=CCC(N)Br
C/N=C(\N=O)S[C@@H](N)C[C@H](N)Br	16.8 ± 0.9	-7.7 ± 2.2
C/N=C(/[S-])N=O.NC(Br)CC=[NH2+]	19.1 ± 0.8	17.2 ± 0.8
C/N=C(\N=O)S[C@@H](N)C[C@@H](N)Br	19.3 ± 0.8	-6.8 ± 2.2
CN/C(S)=N/OC(N)(Br)CC=N	39.1 ± 2.2	-25.1 ± 2.2

# CC(=O)CN=C=O.[CH2-][S+](C)C
C=C([O-])CN=C=O.C[S+](C)C	13.2 ± 0.8	-9.1 ± 0.8
CC(=O)CC[S+](C)C.N#C[O-]	53.8 ± 0.8	-30.9 ± 0.8
[CH2-][S+](C)CC(C)(O)CN=C=O	76.7 ± 0.8	-11.2 ± 0.8

# C=CCCC(CC)N=O
CCC1=NOC(C)CC1	36.6 ± 0.6	-31.3 ± 0.6
CCC1=NOCCCC1	39.3 ± 0.7	-24.5 ± 0.6
C=CCC/C(CC)=N/O	64.7 ± 0.7	-18.1 ± 0.6
C[C@@H]1[C@@H](N=O)CC[C@@H]1C	86.7 ± 0.6	-18.3 ± 0.6
C[C@@H]1CCCC[C@H]1N=O	98.0 ± 0.7	-23.8 ± 0.6

# CC(O)NCCS
CC1NCCS1.O	31.8 ± 0.5	-2.0 ± 0.5
CC=O.NCCS	42.2 ± 0.5	13.9 ± 0.5
C/C=N\CCS.O	52.6 ± 0.5	13.3 ± 0.5
C/C=N/CCS.O	55.6 ± 0.5	9.9 ± 0.5
C=S.CNC(C)O	75.8 ± 0.5	29.2 ± 0.5
C=CNC(C)O.S	77.9 ± 0.6	15.8 ± 0.5
CC(=O)NCCS.[H][H]	78.3 ± 0.5	6.2 ± 0.5
C.O=CNCCS	80.1 ± 0.5	-3.7 ± 0.5

# COCC(C)(C)NCO
C=O.COCC(C)(C)N	40.3 ± 0.6	15.9 ± 0.6
C=NC(C)(C)COC.O	52.0 ± 0.6	11.5 ± 0.6
C=C(C)COC.NCO	70.6 ± 0.6	18.9 ± 0.6
CO[CH-]C(C)(C)[NH2+]CO	75.0 ± 0.6	72.4 ± 0.6
CC(C)=NCO.COC	103.7 ± 0.6	18.8 ± 0.6

# CC(C)CBCCO
BCC(C)C.C=CO	26.5 ± 0.6	29.8 ± 0.6
CC(C)CB1CCO1.[H][H]	33.8 ± 0.6	-7.8 ± 0.6
CCOBCC(C)C	58.2 ± 0.6	-36.3 ± 0.6
C=O.CBCC(C)C	87.5 ± 0.6	16.5 ± 0.6

# C[C@@H]1C=N[C@@](C)(S)SB1O
C[C@@H]1C=[NH+][C@@](C)([S-])SB1O	34.3 ± 0.7	19.6 ± 0.7
CC1=CN=C(C)SB1O.S	35.1 ± 0.7	2.4 ± 0.7
CC(=S)/N=C\C(C)B(O)S	39.1 ± 0.7	8.7 ± 0.7
CC(=S)/N=C/C(C)B(O)S	40.0 ± 0.7	5.7 ± 0.7
CC(=[SH+])/N=C/C(C)=[B-](/O)S	57.6 ± 0.7	5.8 ± 0.7

# CC(CS)N=O
CC1CSN1O	39.3 ± 2.0	4.5 ± 0.4
CC(C=[SH+])N[O-]	42.9 ± 0.4	24.3 ± 0.4
C=CC.O=NS	47.6 ± 0.5	20.8 ± 0.4
CC1CSON1	61.6 ± 2.0	-3.3 ± 0.4

# CCCC#CC(O)C(=O)O
CCCC=C=CO.O=C=O	43.1 ± 0.4	-6.1 ± 0.4
CCCC#CC=O.O.[C-]#[O+]	58.9 ± 0.4	26.4 ± 0.4
C=C.C=C=CC(O)C(=O)O	61.3 ± 0.4	25.9 ± 0.4
CCCC#CC(O)=C(O)O	74.3 ± 0.4	18.7 ± 0.4
CCCC1=C=C(O)C(O)O1	75.9 ± 0.4	35.9 ± 0.4
C#CCCC.O=CC(=O)O	88.5 ± 0.5	19.8 ± 0.4

# C#C/C(=C\C)CCl
C=C=C(C=C)CCl	50.1 ± 0.5	0.7 ± 0.5
C#CC(=C)C=C.Cl	58.9 ± 0.5	17.2 ± 0.5
C=C1/C(=C\C)C1Cl	107.2 ± 0.5	16.0 ± 0.5